Calculated reaction path (gas phase, electronic energies; ±0.6 kcal/mol)

C#C/C=C(/C=C)SC → C#CC1CC=C1SC (ring closure (ring of 4))

Start (Å)
C 2.360 -1.344 1.363
C 1.694 -0.703 0.584
C 0.986 0.102 -0.345
C -0.312 0.476 -0.265
C -0.853 1.488 -1.187
C -0.178 2.577 -1.563
S -1.506 -0.103 0.880
C -1.064 -1.825 1.177
H 2.931 -1.912 2.054
H 1.555 0.478 -1.186
H -1.864 1.327 -1.540
H 0.807 2.789 -1.171
H -0.608 3.283 -2.259
H -0.764 -2.292 0.241
H -1.974 -2.295 1.544
H -0.271 -1.926 1.908

Saddle point (Å), 37.3 kcal/mol above the start
C 2.391 -0.421 1.503
C 1.621 -0.151 0.610
C 0.721 0.219 -0.429
C -0.694 0.423 -0.216
C -1.005 1.513 -0.986
C 0.252 2.151 -1.215
S -1.729 -0.414 0.902
C -1.094 -2.099 0.794
H 3.067 -0.661 2.287
H 1.022 -0.046 -1.432
H -1.963 1.791 -1.404
H 0.812 2.515 -0.368
H 0.497 2.624 -2.162
H -1.081 -2.432 -0.240
H -1.780 -2.722 1.364
H -0.100 -2.168 1.226

Product (Å), 8.0 kcal/mol from the start
C 2.232 0.088 1.676
C 1.517 0.194 0.711
C 0.634 0.325 -0.437
C -0.863 0.412 -0.150
C -1.003 1.626 -0.709
C 0.464 1.764 -1.041
S -1.918 -0.664 0.709
C -1.053 -2.221 0.421
H 2.862 0.002 2.526
H 0.884 -0.421 -1.193
H -1.851 2.279 -0.851
H 1.005 2.520 -0.473
H 0.720 1.843 -2.096
H -1.075 -2.491 -0.631
H -1.585 -2.976 0.994
H -0.030 -2.157 0.780

Changing bonds at start, saddle and product (Å; atoms numbered as listed): C3–C6 2.99, 2.14, 1.57